Calculated relative energies of isomers, kcal/mol (gas phase, no zero-point energy; best shapes found; machine-learned potential, ±0.6 kcal/mol)

| isomer | energy |
|---|---|
| CCC1CC(=O)N1CS | 0.0 |
| C=NC(=O)CC(S)CC | 6.8 |
| CCC(C=C=O)NCS | 21.4 |
| CCC1CC(=O)[NH+]1C[S-] | 38.5 |

| isomer | energy |
|---|---|
| NC(=O)C1=CC=CC1 | 0.0 |
| NC(=O)C1C=CC=C1 | 3.7 |
| N=C(O)C1C=CC=C1 | 15.7 |
| N[C@]12O[C@@H]3C=C[C@H]1[C@@H]32 | 59.9 |

| isomer | energy |
|---|---|
| CC(=O)NC(C)CO | 0.0 |
| CC(=O)OCC(C)N | 2.4 |
| C[C@H]1CO[C@@](C)(O)N1 | 10.3 |

| isomer | energy |
|---|---|
| C=C/C(N=C)=C(/F)CN | 0.0 |
| CNC1=CCC1(F)C=N | 1.1 |
| CN=C=CC/C(F)=C/N | 2.6 |
| C/N=C1/C=CC1(F)CN | 2.9 |
| C=NC1=CCC1(F)CN | 2.9 |
| C=N[C@]12CC[C@@]1(F)[C@H]2N | 12.6 |

| isomer | energy |
|---|---|
| OCC1C=NC=N1 | 0.0 |
| C=C/N=C\NC=O | 3.4 |
| C1=N[C@H]2CO[C@H]2N1 | 9.4 |

| isomer | energy |
|---|---|
| Nc1ccc(-c2cn[nH]n2)cc1 | 0.0 |
| Nc1ccc(-c2cnn[nH]2)cc1 | 4.3 |
| N=C1C=CC(c2cnn[nH]2)=CC1 | 33.0 |

| isomer | energy |
|---|---|
| CC#CSPCC | 0.0 |
| CC#CSCPC | 9.8 |
| CC1(C)[C]SCP1 | 16.4 |
| CC1[C]SCPC1 | 22.9 |

| isomer | energy |
|---|---|
| C/C=C1/C(N)=NCN1C | 0.0 |
| C/C=C1/C(=N)NCN1C | 7.1 |
| CC[c-]1c(=N)[nH]c[n+]1C | 14.7 |
| CCC1=[N+](C)C[N-]C1=N | 22.1 |
| C/C=C1/C(=N)[N-]C[NH+]1C | 43.2 |

| isomer | energy |
|---|---|
| O=C1NC1(F)F | 0.0 |
| FC(F)=C1NO1 | 59.8 |
| [O-][NH+]=C=C(F)F | 62.3 |

| isomer | energy |
|---|---|
| NC(=O)n1ccnn1 | 0.0 |
| NC(=O)n1nccn1 | 0.0 |
| N=C(O)n1ccnn1 | 17.6 |
| [N-]=[N+]=C/C=N/C(N)=O | 19.8 |